Lowest calculated barriers found (gas phase, electronic energies; reactants and products apart; closed-shell steps only)

**CC(C)NC=O.CC(Cl)CCP**

| product | barrier (kJ/mol) | reaction energy (kJ/mol) | kind |
|---|---|---|---|
| C=O.CC(Cl)CCPNC(C)C | 279 ± 4 | +65 ± 4 |  |
| CC(C)N[C@@H](O)[C@](C)(Cl)CCP | 295 ± 4 | +6 ± 4 | addition |
| CC(C)NP.CC(Cl)CCC=O | 360 ± 9 | +55 ± 4 |  |